[4+2] cycloaddition, calculated barrier and reaction energy (electronic energies, gas phase; relative to separate molecules; from a machine-learned potential)

(barrier, reaction energy; kcal/mol)
C=C1ONC1=C=S.C=C=C(F)NS | F/C(NS)=C1\CC(=S)C2=C(C1)ON2 | 18.1 ± 2.2 | -71.4 ± 0.9
CC1=NCC=C1.ClC1=NCC=N1 | CC1=C[C@@H]2CN1[C@@H]1CN=C(Cl)N21 | 22.2 ± 0.8 | -2.9 ± 0.8
C=C(S)C#CCl.C=CP(C)CP | CP(CP)C1CCC(S)=C=C1Cl | 26.4 ± 0.8 | -32.0 ± 0.8
C=C1C2=C(C)SN12.O=C1SS1 | CC12OC3(CC4=C1N4S2)SS3 | 26.3 ± 0.9 | -9.9 ± 0.8
C=C(S)C#CCl.C=CP(C)CP | CP(CP)C1CC(S)=C=C(Cl)C1 | 24.8 ± 0.9 | -30.2 ± 0.8
C/C(S)=N\C#N.O=CC1C=C1S | C[C@@]1(S)N=C=N[C@@]2(S)[C@H](C=O)[C@H]21 | 27.2 ± 0.8 | -11.5 ± 0.9
C#CC(F)N=C.CC1=CN=NC1 | C=N[C@@H](F)C1=CN2C[C@]1(C)C=N2 | 24.9 ± 0.8 | -28.6 ± 0.8
C=C(F)C12[CH-][S+]1O2.CC(=S)CN | CC1(CN)C[C-](F)C23O[S+]2C3S1 | 14.5 ± 0.8 | -28.6 ± 0.8
C=NC(C)=O.CC1(O)C=CO1 | CC1=NC[C@@H]2O[C@@](C)(O)[C@@H]2O1 | 22.9 ± 0.8 | -38.9 ± 0.8
FCC1=COC1.O=NC1=CC1 | FC[C@@]12CO[C@@H]1[C@@H]1CC1=NO2 | 7.4 ± 0.8 | -66.6 ± 0.8
FC1(Cl)C=N1.O=C1CC=C1F | FC1=C2C[C@@H]1N1[C@H](O2)[C@@]1(F)Cl | 46.4 ± 0.8 | 40.4 ± 0.8
CC1C(O)=C1O.O=C(F)/C=C\F | C[C@@H]1[C@@]2(O)[C@@H](F)C=C(F)O[C@@]12O | 17.5 ± 0.9 | -48.4 ± 0.8